[4+2] cycloaddition: 15 computed examples (electronic energies, gas phase; relative to separate molecules; machine-learned potential)

(barrier, reaction energy; kJ/mol)
C=CC(=C)C.CC(=O)/C=C/C#N → CC(=O)/C=C/C1=NCC=C(C)C1: 126 ± 4, -116 ± 4
CC(=O)/C=C/B(O)O.O=COO → CC1=C[C@H](B(O)O)O[C@H](OO)O1: 139 ± 4, -6 ± 4
C=CC(=O)CC.C=CC=C → C=CC1CC=C(CC)OC1: 121 ± 2, -99 ± 2
C=CC(C)=O.c1ccncc1 → CC(=O)[C@H]1C[C@H]2C=C[C@@H]1N=C2: 106 ± 3, -19 ± 3
CC(=O)/C=C/C=O.Nc1ccccc1 → CC(=O)[C@H]1[C@H](C=O)[C@@H]2C=C[C@@]1(N)C=C2: 101 ± 4, 27 ± 4
C=CO.CC(=O)/C=C/CC(=O)O → CC1=C[C@H](CC(=O)O)[C@H](O)CO1: 128 ± 2, -101 ± 2
C=CC(=C)C.C=CC(=O)CS → C=CC1(C)CC=C(CS)OC1: 114 ± 3, -100 ± 3
C=CC(=O)CCl.C=P → ClCC1=CCPCO1: 34 ± 2, -127 ± 2
C=CC(C)=O.C=COC → COC1CCC=C(C)O1: 83 ± 2, -133 ± 2
C=CC(=C)OC.CC(=O)/C=C/C(F)F → COC1=CCOC(C)(/C=C/C(F)F)C1: 106 ± 4, -88 ± 4
C=CC(=O)CNC(C)=O.c1ccncc1 → CC(=O)NCC(=O)C1CC2C=CN1C=C2: 158 ± 5, 62 ± 5
C=C/C=C/C(C)=O.c1cc[nH]c1 → CC(=O)[C@H]1C=CC[C@@H]2C=CN[C@@H]21: 131 ± 4, -59 ± 4
C=CC(=O)CCl.C=CC=C → C=CC1CCC=C(CCl)O1: 89 ± 3, -114 ± 3
CC(=O)/C=C/CF.c1ccncc1 → CC1=C[C@H](CF)[C@@H]2N=CC=C[C@@H]2O1: 147 ± 4, 18 ± 4
C=C/C=C\OC.C=CC(=O)CCCl → CO[C@H]1C=CCC[C@@H]1C(=O)CCCl: 69 ± 4, -178 ± 4